Addition: 10 computed examples (gas phase, electronic energies; relative to separate molecules; closed-shell steps only)

barrier, reaction energy in eV
CO/C=C/N(C)C.Cl>>COCC(Cl)N(C)C  0.27 ± 0.02  -0.87 ± 0.02
CC(C)/C=C/N(C)C.F>>CC(C)CC(F)N(C)C  0.95 ± 0.03  -0.66 ± 0.03
O=C=CC=O.Oc1ccccc1>>O=CCC(=O)C1C=CC=CC1=O  1.33 ± 0.02  -0.11 ± 0.02
O=C=Cc1ccco1.Oc1ccccc1>>O=C1C=CC=CC1C(=O)Cc1ccco1  1.33 ± 0.03  -0.36 ± 0.03
CN(C)/C=C/c1ccco1.[N-]=[N+]=N>>CN(C)/C=C/[C@H]1OC=C[C@@H]1N=[N+]=[N-]  1.54 ± 0.04  0.17 ± 0.04
BO.O=C=CC(F)(F)F>>BOC(=O)CC(F)(F)F  1.77 ± 0.03  -1.27 ± 0.03
O.O=C=C[SiH3]>>O=C(O)C[SiH3]  1.91 ± 0.02  -1.27 ± 0.02
C=CNP.CC(=O)COP>>C/C(=C\OP)OCCNP  2.22 ± 0.03  0.17 ± 0.03
CN(C)/C=C\F.[SiH4]>>CN(C)C([SiH3])CF  2.73 ± 0.02  -1.08 ± 0.02
CN(C)/C=C/[SiH3].CP(C)C>>C[NH+](C)[CH-]C([SiH3])CP(C)C  3.30 ± 0.03  1.80 ± 0.03